Calculated start, saddle point and product (gas phase, electronic energies; from a machine-learned potential, ±0.8 kcal/mol)

CC(Br)C1=CCN=C(O)OC1 → C=C([C@@H](C)Br)[C@@H]1CN1C(=O)O ([3,3] sigmatropic shift)

Start (Å)
C -1.86 -0.08 -2.16
C -0.99 -1.00 -1.33
Br -0.04 -2.24 -2.56
C 0.04 -0.35 -0.47
C 0.30 0.96 -0.47
C 1.32 1.53 0.48
N 1.03 1.33 1.89
C 0.60 0.24 2.38
O 0.29 0.17 3.68
O 0.34 -0.97 1.86
C 0.77 -1.21 0.51
H -1.26 0.54 -2.81
H -2.55 -0.66 -2.77
H -2.44 0.56 -1.49
H -1.59 -1.68 -0.74
H -0.23 1.64 -1.12
H 2.32 1.14 0.24
H 1.38 2.61 0.33
H 0.44 1.06 4.02
H 1.85 -1.06 0.45
H 0.57 -2.27 0.35

Saddle point (Å), 31.7 kcal/mol above the start
C -1.93 0.05 -1.56
C -0.91 -1.00 -1.17
Br -0.53 -2.12 -2.75
C 0.39 -0.49 -0.61
C 0.64 0.87 -0.49
C 1.62 1.43 0.47
N 0.55 1.47 1.46
C 0.37 0.31 2.11
O -0.73 0.27 2.90
O 1.06 -0.73 2.03
C 1.22 -1.37 0.07
H -1.54 0.70 -2.35
H -2.83 -0.43 -1.94
H -2.19 0.65 -0.70
H -1.35 -1.71 -0.47
H -0.02 1.59 -0.95
H 2.46 0.80 0.73
H 1.95 2.44 0.23
H -1.13 1.14 2.84
H 2.26 -1.15 0.22
H 0.93 -2.40 0.17

Product (Å), 10.4 kcal/mol from the start
C -1.99 0.10 -1.16
C -0.97 -1.01 -0.99
Br -0.87 -1.98 -2.70
C 0.42 -0.58 -0.55
C 0.64 0.87 -0.30
C 1.80 1.39 0.45
N 0.49 1.41 1.10
C 0.33 0.44 2.12
O -0.97 0.20 2.37
O 1.21 -0.09 2.73
C 1.37 -1.49 -0.33
H -1.71 0.77 -1.98
H -2.96 -0.32 -1.39
H -2.07 0.70 -0.25
H -1.35 -1.76 -0.30
H 0.18 1.54 -1.02
H 2.51 0.68 0.87
H 2.19 2.36 0.20
H -1.49 0.84 1.88
H 2.36 -1.23 0.01
H 1.17 -2.54 -0.50

Bond lengths, start to saddle to product (Å; atoms in order): O10-C11 1.44, 2.07, 3.37; C5-N7 2.50, 2.04, 1.51


C[C@H]1C[C@@](C)(C=O)S1 → C=C(C=O)CC(C)S

Start (Å)
C 0.54 -2.18 1.22
C 0.94 -0.90 0.52
C 0.12 -0.51 -0.72
C -0.33 0.88 -0.24
C 0.20 2.07 -1.02
C -1.82 1.02 -0.01
O -2.65 0.22 -0.37
S 0.46 0.65 1.41
H 1.07 -2.28 2.17
H 0.80 -3.03 0.59
H -0.53 -2.19 1.41
H 2.01 -0.88 0.33
H -0.74 -1.16 -0.86
H 0.69 -0.48 -1.64
H 1.28 2.01 -1.10
H -0.06 3.01 -0.52
H -0.23 2.08 -2.02
H -2.10 1.93 0.54

Saddle point (Å), 50.2 kcal/mol above the start
C 0.52 -2.19 1.09
C 0.91 -0.81 0.53
C -0.07 -0.46 -0.63
C -0.58 0.93 -0.67
C 0.37 2.05 -0.66
C -1.99 1.17 -0.58
O -2.83 0.28 -0.52
S 0.98 0.31 1.93
H 1.23 -2.53 1.84
H 0.48 -2.91 0.27
H -0.47 -2.14 1.54
H 1.93 -0.89 0.14
H -0.93 -1.13 -0.59
H 0.47 -0.67 -1.56
H 0.91 2.04 0.31
H -0.12 3.02 -0.75
H 1.14 1.95 -1.42
H -2.30 2.23 -0.58

Product (Å), 3.9 kcal/mol from the start
C 1.03 -2.21 0.67
C 0.84 -0.72 0.46
C -0.41 -0.45 -0.38
C -0.68 0.99 -0.68
C 0.23 1.86 -1.15
C -2.05 1.51 -0.47
O -2.98 0.83 -0.10
S 0.74 0.04 2.11
H 1.92 -2.42 1.25
H 1.12 -2.72 -0.29
H 0.17 -2.63 1.19
H 1.72 -0.31 -0.04
H -1.28 -0.86 0.14
H -0.31 -1.00 -1.32
H 0.59 1.30 1.71
H -0.05 2.89 -1.36
H 1.25 1.58 -1.35
H -2.18 2.58 -0.70

Changing bonds at start, saddle and product (Å; atoms numbered as listed): C4-S8 1.85, 3.09, 3.28; C5-H15 1.09, 1.11, 2.94; S8-H15 2.97, 2.37, 1.34